Substituent effects on [R]C=C=C with formic acid (addition), calculated (gas phase, no zero-point energy; relative to separate molecules; lowest routes found; machine-learned potential)

R = ethyl: C=C=CCC.O=CO → C=C(CCC)OC=O

R,barrier / kcal/mol,reaction energy / kcal/mol
chloro,34.4 ± 0.5,-27.9 ± 0.5
trifluoromethoxy,35.4 ± 0.8,-28.7 ± 0.8
ethyl,35.3 ± 0.3,-26.0 ± 0.3
trimethylsilyl,30.0 ± 0.7,-23.4 ± 0.7
methylsulfinyl,30.5 ± 0.7,-27.2 ± 0.6
methylthio,34.8 ± 0.6,-23.5 ± 0.6
chloromethyl,33.2 ± 0.6,-26.6 ± 0.6
difluoromethyl,32.7 ± 0.6,-26.9 ± 0.6
dimethylamino,38.8 ± 0.6,-24.6 ± 0.6
fluoromethyl,32.6 ± 0.6,-26.8 ± 0.6
methoxy,41.4 ± 0.3,-24.5 ± 0.3
phenoxy,37.2 ± 0.6,-27.4 ± 0.6
amino,38.5 ± 0.5,-24.4 ± 0.5
mercapto,32.7 ± 0.5,-25.8 ± 0.5
oxiranyl,34.7 ± 0.4,-26.1 ± 0.4